Calculated reactions (gas phase, no zero-point energy; closed-shell steps only)

reactant: CCCSCC#CF
product: C=C=CF.CCC=S
barrier: 36 ± 1 kcal/mol

reactant: CCCSCC#CF
product: CCCSC=C=CF
barrier: 58 ± 2 kcal/mol

reactant: CCCSCC#CF
product: C=CC.FC#CCS
barrier: 77 ± 1 kcal/mol


reactant: CC(CN)CCN
product: C=CC(C)CN.N
barrier: 71 ± 1 kcal/mol

reactant: CC(CN)CCN
product: C=C(C)CCN.N
barrier: 75 ± 1 kcal/mol

reactant: CC(CN)CCN
product: C=N.CCCCN
barrier: 104 ± 1 kcal/mol

reactant: CC(CN)CCN
product: C=N.CC(C)CN
barrier: 104 ± 1 kcal/mol

reactant: CC(CN)CCN
product: CC(C)(N)CCN
barrier: 107 ± 1 kcal/mol


reactant: CC/C=N/OCOCC
product: C/C=C/NOCOCC
barrier: 70 ± 1 kcal/mol

reactant: CC/C=N/OCOCC
product: C=C.CC/C=N/OCO
barrier: 71 ± 1 kcal/mol